Isomers by computed energy, kJ/mol (gas phase, electronic energies; best shapes found)

NCC[C@@H](F)[C@@H](S)NS  0
NCC[C@@H](F)[C@@H](S)[NH2+][S-]  24 ± 3
NCC[C@@H](F)[C@@H]([S-])[NH2+]S  90 ± 3

---

O=C(F)OCN=S  0
C=[N+]([O-])SC(=O)F  131 ± 9
O=C(F)SN1CO1  149 ± 9
O=C(F)/[S+]=N/C[O-]  239 ± 9

---

CC1=C[C@@H](F)[C@@H](CCBr)O1  0
CC(=O)C/C(F)=C/CCBr  14 ± 3
C[C@@H]1C=C(F)[C@@H](CCBr)O1  42 ± 3
C=C(O)C/C(F)=C/CCBr  61 ± 3

---

CC1=NC(Br)(CC#N)C1  0
C=C=N/C(C)=N/C(=C)Br  118 ± 3
C=C=NC1(C)CC(Br)=N1  128 ± 3

---

CC/N=C/CC(C)(O)F  0
CCN1CCC(C)(F)O1  129 ± 3
CCN(O)C/C=C(/C)F  211 ± 3
C=C(F)CCN(O)CC  215 ± 3

---

C[C@@](N)(O)[C@@H]1NCNO1  0
C[C@@]1(O)ONCN[C@H]1N  1 ± 3
C=NO[C@@H](N)[C@](C)(N)O  7 ± 3
CC(N)(O)/C=N/CNO  40 ± 3

---

COC(=O)c1ncoc1C  0
CC12COC(=O)C1=NCO2  85 ± 3
C=C1OCN=C1C(=O)OC  93 ± 3
COC(=O)[C@@]12C[C@@H]1OC=N2  115 ± 3

---

N=Cc1cccs1  0
N=c1ccccs1  24 ± 2
C1=CSC2(C=N2)C1  188 ± 2
N=CC=C=CC=S  199 ± 2
N=CC1=[SH]#CC=C1  333 ± 2

---

O=C(O)CSN=C=S  0
O=C(CO)SN=C=S  59 ± 2
O/C=C(/O)SN=C=S  123 ± 2
N#CSOC(=S)CO  155 ± 2
OC1(SN=C=S)CO1  174 ± 2
O=C1CO[SH+][C-]=NS1  377 ± 2

---

C=C(N)[C@@H](CN)[C@H](N)CS  0
C[C@@]1(N)[C@H](S)[C@@H](N)[C@@H]1CN  8 ± 3
C[C@@]1(N)N[C@H](CS)[C@@H]1CN  20 ± 3
C=C([NH3+])[C-](CN)C(N)CS  219 ± 3